[1,2] hydrogen shift: 10 computed examples (gas phase, electronic energies; closed-shell steps only)

barrier, reaction energy in kJ/mol
- C=C[C@]1(C)C[C@@H]1N(C)S → C=CC1(C)CC1[NH+](C)[S-]: 181 ± 3, 46 ± 3
- O=C1NCC2=C1C2 → [O-]C1=C2CC2C=[NH+]1: 185 ± 2, -21 ± 2
- CN(C)C=C=C(F)C#N → CN(C)[C]/C=C(/F)C#N: 235 ± 3, 54 ± 3
- C[C@H]1O[Si@H]1O → CC1[OH+][Si-]1O: 243 ± 2, 118 ± 2
- CC1(C)COC=C1O → CC1(C)CO[C]C1O: 249 ± 1, 160 ± 1
- O=C(Cl)C1=NCOC1 → [O-]/C(Cl)=C1\COC=[NH+]1: 252 ± 3, 69 ± 2
- CC(C)(C#CF)[C@]1(C)[C@H]2CN21 → CC(C)(C#CF)C1(C)[C-]2C[NH+]21: 261 ± 3, 174 ± 3
- CC1=C(Cl)COP1 → CC1=C(Cl)C[OH+][P-]1: 273 ± 2, 206 ± 2
- C=C(C)OC#CN → C=C(C)O[C]C=N: 304 ± 2, 73 ± 2
- C=CC(CC)/N=C(/C)F → C=C[C-](CC)/[NH+]=C(/C)F: 334 ± 3, 161 ± 3